Isomers by computed energy, kJ/mol (gas phase, electronic energies; best shapes found; machine-learned potential, ±3 kJ/mol)

C=C(C=O)/C(OC)=C(\C)N  0
C#C[C@@H](O)[C@@H](OC)C(=C)N  118
C=C1[C@@H](O)[C@@]1(OC)C(C)=N  130
C=C(N)[C@@]1(OC)C(=C)[C@H]1O  140